Calculated barriers (gas phase, electronic energies; from a machine-learned potential)

reaction, barrier (eV)
CCO/C(C)=C(/O)S -> CCS/C(O)=C(/C)O | 1.93 ± 0.09
CCO/C(C)=C(/O)S -> CCOC(C)=C=S.O | 1.93 ± 0.02
CCO/C(C)=C(/O)S -> C=C.CC(=O)C(O)S | 1.98 ± 0.02
CCO/C(C)=C(/O)S -> CCOC(C)=C=O.S | 2.23 ± 0.02